Computed reactions, easiest found (gas phase, electronic energies; products apart; machine-learned potential, ±0.8 kcal/mol)

reaction, barrier, reaction energy (kcal/mol)
C#CC(=C)NOC/N=C(\C)Cl>>C#CC(C)=N.C/C(Cl)=N\C=O,36,-39
C#CC(=C)NOC/N=C(\C)Cl>>CC1(Cl)CC2=C=CN1CON2,42,+21